Computed reactions and their energies (electronic energies, gas phase; products apart; machine-learned potential, ±0.4 kcal/mol)

reactant: CCCC[N:1](C)[CH:2](C)[OH:3]
product: CCCC[NH:1]C.C[CH:2]=[O:3]
bonds: broken N1-C2, O3-H4; formed N1-H4
reaction energy: 13.1 kcal/mol

reactant: CCCCN(C)[CH:1]([CH3:2])[OH:3]
product: CCCCN(C)[CH:1]=[CH2:2].[OH2:3]
bonds: broken C1-O3, C2-H4; formed O3-H4
reaction energy: 12.3 kcal/mol

reactant: CCCCN(C)[CH:1]([CH3:2])[OH:3]
product: CCCCN(C)[CH:1]=[O:3].[CH4:2]
bonds: broken C1-C2, O3-H4; formed C2-H4
reaction energy: -7.2 kcal/mol

---

reactant: CC[C:1]1(F)[CH2:2][S:3]1
product: CC/[C:1](F)=[CH:2]\[SH:3]
bonds: broken C1-S3, C2-H4; formed S3-H4
reaction energy: 2.5 kcal/mol

reactant: C[CH2:1][C:2]1(F)C[S:3]1
product: C/[CH:1]=[C:2](\F)C[SH:3]
bonds: broken C1-H4, C2-S3; formed S3-H4
reaction energy: 2.1 kcal/mol

reactant: CC[C:1]1([F:2])[CH2:3][S:4]1
product: CC[C:1]([CH2:3][F:2])=[S:4]
bonds: broken C1-F2, C3-S4; formed F2-C3
reaction energy: 2.4 kcal/mol

reactant: C[CH2:1][C:2]1([F:3])CS1
product: C/[CH:1]=[C:2]1\CS1.[FH:3]
bonds: broken C1-H4, C2-F3; formed F3-H4
reaction energy: 21.0 kcal/mol

reactant: CC[C:1]1([F:2])S[CH2:3]1
product: CC[C:1]1=[CH:3]S1.[FH:2]
bonds: broken C1-F2, C3-H4; formed F2-H4
reaction energy: 42.5 kcal/mol